Computed reactions, easiest found (gas phase, no zero-point energy; relative to separate molecules; ±0.8 kcal/mol)

CC(=C=S)CCl.NC1=CC1O
→ C/C(CCl)=C1\SC1/C(N)=C/O: activation energy 9 kcal/mol, energy change -57 kcal/mol